Isomers by computed energy, kJ/mol (gas phase, no zero-point energy; best shapes found; ±3 kJ/mol)

O=C(Cl)C1([SiH3])C=C1CBr ≈ O/C(Cl)=C(\[SiH3])C=C=CBr < O[C@]1(Cl)[C@@H]2/C(=C/Br)[C@@]21[SiH3]
0, 0, 83